Calculated reactions, lowest barriers found (electronic energies, gas phase; reactants and products apart; closed-shell steps only; ±0.6 kcal/mol)

From BrCCC1CC1.O=CO
1. O=COCCCCCBr; barrier 59.7 kcal/mol, ΔE = -21.2 kcal/mol
2. O[C@H]1CC[C@@H](CCBr)O1; barrier 71.2 kcal/mol, ΔE = -19.9 kcal/mol
3. O.O=C[C@H]1C[C@@H]1CCBr; barrier 73.5 kcal/mol, ΔE = +5.4 kcal/mol
4. OC(O)C(CBr)C1CC1; barrier 81.7 kcal/mol, ΔE = -0.9 kcal/mol  (addition)